Calculated relative energies of isomers, kJ/mol (gas phase, electronic energies; best shapes found; ±3 kJ/mol)

N=C1CCCCC1CS  0
NC1=C(CS)CCCC1  7
N[C@@]12CCCC[C@@H]1CS2  8
N=C1CCCCC(S)C1  22
N=C1CCCCCC1S  24
C=CCC(CS)C(=C)N  118

CSC(=O)OCBr  0
COC(=O)SCBr  7
COC(=S)OCBr  79

CN=C=C1CCCC1(C)N  0
C/N=C1\N[C@@]2(C)CCC[C@H]12  75
CNC#CCCCC(C)=N  95

C/C(C(=S)S)=C(/O)C(=O)CO  0
CC(C(=O)C(=O)CO)C(=S)S  1
CC(C(=O)C(=O)CO)=C(S)S  24
CC1C(=O)C(=O)COC1(S)S  26

CC/C(C=S)=C(\C)S  0
CC=C=C(C)CSS  54
CCC1=C(C)C1SS  112
CCC1C2S(=S)C12C  130

CC1[C@](C)(C#N)[C@@]1(C)C#N  0
C[C@@H]1[C@](C)(C#N)[C@]12CC2=N  182
C=CC1(C(C)=C=N)CC1=N  254
CC(=C=N)C(C)C1=CC1=N  285